Computed reactions and their energies (electronic energies, gas phase; products apart; closed-shell steps only; machine-learned potential, ±0.5 kcal/mol)

Start: CSC(O)CON

| product | reaction energy (kcal/mol) |
|---|---|
| CS.NOCC=O | +17 |
| CS/C=C\ON.O | +12 |
| CS/C=C/ON.O | +12 |